Calculated reactions, lowest barriers found (gas phase, no zero-point energy; reactants and products apart; from a machine-learned potential, ±3 kJ/mol)

Reactant: CCC1BC1.CNC(S)CCl
Product: CCCCB[C@@H](Cl)[C@H](S)NC
Barrier: 49 kJ/mol
Reaction energy: -177 kJ/mol

Reactant: CCC1BC1.CNC(S)CCl
Product: C/N=C/CCl.CCC1C[BH-]1[SH2+]
Barrier: 158 kJ/mol
Reaction energy: 0 kJ/mol

Reactant: CCC(Cl)(N=N)C(C)(C)Cl
Product: CC(C)(Cl)C1=NNCC1.Cl
Barrier: 190 kJ/mol
Reaction energy: -30 kJ/mol

Reactant: CCC(Cl)(N=N)C(C)(C)Cl
Product: C=C(C)Cl.CC/C(Cl)=N/N
Barrier: 213 kJ/mol
Reaction energy: +48 kJ/mol